Lowest calculated barriers found (gas phase, electronic energies; products apart; closed-shell steps only)

{"reactant": "CCCC/C(=N\\C(C)=O)SC", "reactions_kcal_mol": [{"product": "CS[C@@H]1CC[C@@H](C)OC(C)=N1", "barrier": 75, "reaction_energy": 10, "error": 1}, {"product": "CS[C@@H]1CC[C@H](C)OC(C)=N1", "barrier": 75, "reaction_energy": 9, "error": 1}]}

---

{"reactant": "C=C1CC(C)CC=C1Cl", "reactions_kcal_mol": [{"product": "C=CC/C=C(/Cl)C(=C)C", "barrier": 63, "reaction_energy": 27, "error": 1}, {"product": "C=C1C[C@@H]2CC[C@@]1(Cl)C2", "barrier": 68, "reaction_energy": -4, "error": 2}, {"product": "CC1=C(Cl)C=CC(C)C1", "barrier": 69, "reaction_energy": 0, "error": 1, "type": "[1,5] hydrogen shift"}, {"product": "C=C1[C@@H]2[C@H](C)CC[C@]12Cl", "barrier": 83, "reaction_energy": 25, "error": 2}]}

---

{"reactant": "CC[C@@H](C(C)C)[C@@H](Cl)OC", "reactions_kcal_mol": [{"product": "CC/C(=C/OC)C(C)C.Cl", "barrier": 40, "reaction_energy": 19, "error": 1, "type": "loss of hydrogen chloride"}, {"product": "C=CC.CCCC(Cl)OC", "barrier": 118, "reaction_energy": 22, "error": 1, "type": "loss of propene"}]}